Calculated reactions (electronic energies, gas phase)

C[C:1]1([NH2:2])CC(=O)P(OP)[O:3]1 → C[C:1](CC(=O)P(OP)[OH:3])=[NH:2] (rearrangement): broken C1–O3, N2–H4; formed O3–H4; barrier 36 ± 1 kcal/mol, energy change 7 ± 1 kcal/mol

CC1(N)C[C:1](=[O:2])[P:3](O[PH2:4])O1 → CC1(N)C[C:1]2([OH:2])[P:3]3(=[PH:4]2O3)O1 (rearrangement): broken P4–H5; formed C1–P4, O2–H5, P3–P4; barrier 50 ± 2 kcal/mol, energy change -2 ± 1 kcal/mol

CC1(N)C[C:1](=O)[P:2](O[PH2:3])O1 → CC(N)(C[CH:1]=O)/[O+]=[P:2]\O[PH-:3] (rearrangement): broken C1–P2, P3–H4; formed C1–H4; barrier 52 ± 2 kcal/mol, energy change 42 ± 2 kcal/mol

C[C:1]1([NH2:2])CC(=O)[P:3]([O:4][PH2:5])O1 → C[C:1]1([PH2:5]=[O:4])CC(=O)[P:3]([NH2:2])O1 (rearrangement): broken C1–N2, P3–O4; formed C1–P5, N2–P3; barrier 64 ± 1 kcal/mol, energy change -3 ± 1 kcal/mol